Calculated reactions, lowest barriers found (gas phase, electronic energies; products apart; machine-learned potential)

CC1OC(=O)C2=C1N(C)C2
1. C=C1C(=O)OC(C)/C1=N\C; activation energy 1.09 ± 0.03 eV; ΔE -1.45 ± 0.03 eV
2. C=CC1=C(C(=O)O)CN1C; activation energy 2.73 ± 0.03 eV; ΔE -0.60 ± 0.03 eV
3. CC1OC(O)=C2[CH-][N+](C)=C21; activation energy 3.49 ± 0.03 eV; ΔE 2.35 ± 0.03 eV
4. C.CC1OC(=O)C2=CN=C21; activation energy 3.82 ± 0.09 eV; ΔE 2.39 ± 0.03 eV
5. CC1=C2C(=C(O)O1)CN2C; activation energy 4.38 ± 0.03 eV; ΔE 0.82 ± 0.03 eV